Isomers by computed energy, kcal/mol (gas phase, electronic energies; best shapes found; from a machine-learned potential, ±0.6 kcal/mol)

| isomer | energy |
|---|---|
| CC1NCC(=N)S1 | 0.0 |
| N=C1CNCCS1 | 6.9 |
| C=CSC(=N)CN | 18.9 |
| N=C(CN)CC=S | 19.2 |
| C=CNCC(=N)S | 20.6 |
| CC1[NH2+][CH-]C(=N)S1 | 49.6 |

---

| isomer | energy |
|---|---|
| CC1=NCNC(C)C1 | 0.0 |
| CC(C)NCCC#N | 2.4 |
| C=C=NCNC(C)C | 30.3 |
| C=C1[N-]C[NH+]1C(C)C | 64.3 |

---

| isomer | energy |
|---|---|
| C/C=N/N=C/Cl | 0.0 |
| C[C@@H]1N=N[C@H]1Cl | 13.2 |
| CC1C=NN1Cl | 36.1 |

---

| isomer | energy |
|---|---|
| CC#C[Si@@H]1CO[C@H](C)O1 | 0.0 |
| CC#CC1(C)OC[SiH2]O1 | 17.6 |
| CC#C[SiH2]COC(C)=O | 18.8 |
| C=C(O)OC[SiH2]C#CC | 47.6 |
| CC1=C=[SiH]COC(C)O1 | 70.9 |
| CC1=C=[SiH]COC1(C)O | 70.9 |